Computed reactions and their energies (gas phase, electronic energies; products apart; closed-shell steps only; ±0.9 kcal/mol)

{
 "reactant": "C#C[C@@H]1CC[C@H](OC(F)(F)F)C1=O",
 "reactions_kcal_mol": [
  {
   "product": "FC(F)(F)OC1CCc2ccoc21",
   "reaction_energy": -26.7
  },
  {
   "product": "C#C[C@@H]1CC[C@H](F)C1=O.O=C(F)F",
   "reaction_energy": 11.7
  },
  {
   "product": "C#CC1=C(O)C(OC(F)(F)F)CC1",
   "reaction_energy": -1.4,
   "type": "[1,3] hydrogen shift"
  },
  {
   "product": "O=C1[C@@H]2CC[C@H]1/C(=C/C(F)(F)F)O2",
   "reaction_energy": -18.4
  }
 ]
}